Calculated relative energies of isomers, eV (gas phase, electronic energies; best shapes found; ±0.02 eV)

CC(C)(F)C=N < C/C(N)=C(\C)F < C[C@]1(F)C[C@H]1N
0.00, 0.08, 0.75

CC(C=S)C(N)=O < CO/C(N)=C/C=S < COC(=N)/C=C\S < COC(=N)CC=S < COC(N)=C=CS
0.00, 0.69, 0.92, 1.04, 2.14

CC1=NC(C)(C)CC1O < C=C1NC(C)(C)CC1O < C/C=N/C(C)(C)CC=O < C/C(C=O)=N/C(C)(C)C
0.00, 0.33, 0.62, 0.81

CB1C(N)CCC1(C)C < CCC(C)(C)C1NB1C < CCC(C)(C)B(C)C=N < CCC(C)(C)[BH-](C)C#[NH+]
0.00, 0.09, 0.48, 0.87